Computed reactant, transition state and product (gas phase, no zero-point energy; ±0.8 kcal/mol)

C=N[C@](C)(NC)[C@@](O)(F)C=S → C/N=C(\C)C(O)(F)C=S.C=N

Reactant (Å):
C 0.37 -2.32 -0.52
N -0.17 -1.20 -0.78
C 0.12 -0.02 0.04
C 1.14 -0.20 1.15
N -1.13 0.49 0.56
C -1.73 -0.31 1.62
C 0.67 1.04 -0.95
O 1.08 2.15 -0.29
F 1.77 0.46 -1.59
C -0.29 1.32 -2.10
S -0.79 2.80 -2.49
H 1.09 -2.47 0.28
H 0.09 -3.18 -1.12
H 0.83 -1.00 1.83
H 2.11 -0.44 0.75
H 1.21 0.72 1.71
H -1.79 0.54 -0.21
H -2.74 0.04 1.79
H -1.18 -0.17 2.55
H -1.77 -1.38 1.40
H 0.80 2.92 -0.80
H -0.59 0.44 -2.65

Transition state (Å), 44.6 kcal/mol above it:
C -0.17 -2.17 -0.27
N -0.04 -0.94 -0.89
C 0.27 0.08 0.00
C 1.36 -0.09 1.05
N -1.09 0.24 0.72
C -1.49 -0.71 1.56
C 0.52 1.36 -0.81
O 0.34 2.47 0.00
F 1.83 1.32 -1.23
C -0.38 1.47 -2.03
S 0.05 2.14 -3.43
H 0.68 -2.54 0.31
H -0.54 -2.94 -0.95
H 1.15 -0.93 1.72
H 2.30 -0.29 0.55
H 1.45 0.82 1.65
H -1.80 0.49 0.04
H -2.55 -0.93 1.61
H -0.86 -0.96 2.40
H -1.00 -2.03 0.59
H 0.49 3.25 -0.54
H -1.40 1.12 -1.87

Product (Å), at +13.8 kcal/mol:
C 0.01 -2.43 -0.36
N -0.02 -1.15 -1.04
C 0.71 -0.22 -0.58
C 1.62 -0.31 0.61
N -1.44 0.07 1.89
C -2.28 0.45 2.76
C 0.62 1.13 -1.26
O -0.02 1.99 -0.36
F 1.90 1.59 -1.46
C -0.14 1.11 -2.57
S 0.28 1.93 -3.88
H 1.03 -2.79 -0.21
H -0.54 -3.16 -0.94
H 1.07 -0.71 1.46
H 2.45 -0.99 0.40
H 2.02 0.66 0.87
H -1.23 0.82 1.23
H -2.72 1.45 2.78
H -2.60 -0.24 3.53
H -0.47 -2.33 0.62
H -0.10 2.85 -0.79
H -1.04 0.51 -2.52

Changing bonds at start, saddle and product (Å; atoms numbered as listed): C3–N5 1.45, 1.54, 3.28; C6–H20 1.10, 1.70, 3.95; C1–H20 3.01, 1.20, 1.09